Calculated reactions, lowest barriers found (gas phase, electronic energies; products apart; closed-shell steps only; from a machine-learned potential)

{
 "reactant": "C[C@@H](O)[C@@H](O)c1ccc(N)cc1",
 "reactions_kcal_mol": [
  {
   "product": "CC=O.NC1=CC/C(=C\\O)C=C1",
   "barrier": 60.7,
   "reaction_energy": 43.6,
   "error": 0.8,
   "type": "loss of acetaldehyde"
  },
  {
   "product": "C[C@@H](O)[C@@H](O)C1=CCC(=N)C=C1",
   "barrier": 82.3,
   "reaction_energy": 28.4,
   "error": 0.8,
   "type": "[1,3] hydrogen shift"
  },
  {
   "product": "CC=O.Nc1ccc(CO)cc1",
   "barrier": 94.8,
   "reaction_energy": 18.6,
   "error": 0.8,
   "type": "loss of acetaldehyde"
  },
  {
   "product": "CCO.Nc1ccc(C=O)cc1",
   "barrier": 94.9,
   "reaction_energy": 13.8,
   "error": 0.8,
   "type": "loss of ethanol"
  },
  {
   "product": "NC1=C[C@H]2C[C@@H](O)[C@@H](O)C2=CC1",
   "barrier": 97.6,
   "reaction_energy": 20.0,
   "error": 0.8
  }
 ]
}

---

{
 "reactant": "C=CC[C@@H](O)[C@@H](O)CS(C)(=O)=O",
 "reactions_kcal_mol": [
  {
   "product": "C=CCC(O)C=O.C=S(C)(=O)O",
   "barrier": 59.1,
   "reaction_energy": 62.3,
   "error": 0.9
  }
 ]
}

---

{
 "reactant": "Cc1ccc([C@@H](O)[C@@H](O)CN)cc1",
 "reactions_kcal_mol": [
  {
   "product": "Cc1ccc(C=O)cc1.NCCO",
   "barrier": 93.4,
   "reaction_energy": 13.7,
   "error": 0.9
  }
 ]
}

---

{
 "reactant": "CC(=O)NC[C@@H](O)[C@@H](O)S",
 "reactions_kcal_mol": [
  {
   "product": "CC(=O)NCC(O)C=S.O",
   "barrier": 37.3,
   "reaction_energy": 13.6,
   "error": 0.7,
   "type": "loss of water"
  },
  {
   "product": "CC(=O)NCC(O)C=O.S",
   "barrier": 54.0,
   "reaction_energy": 11.6,
   "error": 0.7,
   "type": "loss of hydrogen sulfide"
  }
 ]
}

---

{
 "reactant": "CC(=O)[C@@H](O)[C@H](O)CC(C)C",
 "reactions_kcal_mol": [
  {
   "product": "CC(C)C[C@H]1O[C@@](C)(O)[C@H]1O",
   "barrier": 51.6,
   "reaction_energy": 13.4,
   "error": 0.5
  },
  {
   "product": "CC(C)C[C@@H](O)[C@H](O)CC=O",
   "barrier": 87.1,
   "reaction_energy": 8.0,
   "error": 0.5
  },
  {
   "product": "CC(=O)C(O)C=O.CC(C)C",
   "barrier": 89.5,
   "reaction_energy": 16.2,
   "error": 0.4
  },
  {
   "product": "CC(=O)C=O.CC(C)CCO",
   "barrier": 104.8,
   "reaction_energy": 24.6,
   "error": 0.4
  },
  {
   "product": "CC(C)CC(O)C=O.CC=O",
   "barrier": 106.8,
   "reaction_energy": 21.3,
   "error": 0.5,
   "type": "loss of acetaldehyde"
  }
 ]
}

---

{
 "reactant": "N#CCCC(O)CO",
 "reactions_kcal_mol": [
  {
   "product": "N=C1CCC(CO)O1",
   "barrier": 66.2,
   "reaction_energy": -2.9,
   "error": 0.6
  },
  {
   "product": "N#CC/C=C/CO.O",
   "barrier": 72.7,
   "reaction_energy": 17.2,
   "error": 0.6,
   "type": "loss of water"
  },
  {
   "product": "C=C(O)CO.C=C=N",
   "barrier": 76.0,
   "reaction_energy": 47.9,
   "error": 0.6
  },
  {
   "product": "C=C(O)CCC#N.O",
   "barrier": 79.3,
   "reaction_energy": 8.9,
   "error": 0.6,
   "type": "loss of water"
  },
  {
   "product": "N#CCC/C=C/O.O",
   "barrier": 80.1,
   "reaction_energy": 12.3,
   "error": 0.6,
   "type": "loss of water"
  },
  {
   "product": "CCC#N.O=CCO",
   "barrier": 92.8,
   "reaction_energy": 15.2,
   "error": 0.6
  }
 ]
}

---

{
 "reactant": "CO[C@@H](O)[C@@H](O)CC(N)=O",
 "reactions_kcal_mol": [
  {
   "product": "CO.NC(=O)CC(O)C=O",
   "barrier": 46.5,
   "reaction_energy": 17.9,
   "error": 0.7,
   "type": "loss of methanol"
  },
  {
   "product": "C=C(N)O.COC(O)C=O",
   "barrier": 47.6,
   "reaction_energy": 45.7,
   "error": 0.7
  },
  {
   "product": "CO[C@H]1O[C@@](N)(O)C[C@@H]1O",
   "barrier": 49.6,
   "reaction_energy": 13.1,
   "error": 0.7
  },
  {
   "product": "CO[C@@H](O)[C@@H]1CC(=O)O1.N",
   "barrier": 49.9,
   "reaction_energy": 26.3,
   "error": 0.7,
   "type": "loss of ammonia"
  },
  {
   "product": "CO[C@@H](O)[C@@H](O)/C=C(\\N)O",
   "barrier": 67.0,
   "reaction_energy": 26.0,
   "error": 0.7,
   "type": "[1,3] hydrogen shift"
  },
  {
   "product": "CO[C@@H](O)[C@@H](O)C=C=O.N",
   "barrier": 78.6,
   "reaction_energy": 41.9,
   "error": 0.7,
   "type": "loss of ammonia"
  }
 ]
}

---

{
 "reactant": "COC(=O)[C@@H](O)[C@H](O)Cc1ccc(C#N)cc1",
 "reactions_kcal_mol": [
  {
   "product": "CO/C(O)=C\\O.N#Cc1ccc(CC=O)cc1",
   "barrier": 47.5,
   "reaction_energy": 48.3,
   "error": 1.2
  },
  {
   "product": "CO.N#Cc1ccc(CC(O)C(O)=C=O)cc1",
   "barrier": 83.2,
   "reaction_energy": 52.1,
   "error": 1.2,
   "type": "loss of methanol"
  }
 ]
}

---

{
 "reactant": "CC(=O)[C@@H](O)[C@@H](C)O",
 "reactions_kcal_mol": [
  {
   "product": "C/C(O)=C/O.CC=O",
   "barrier": 40.4,
   "reaction_energy": 28.5,
   "error": 0.3,
   "type": "loss of acetaldehyde"
  },
  {
   "product": "C[C@@H](O)[C@@](C)(O)C=O",
   "barrier": 42.8,
   "reaction_energy": 5.5,
   "error": 0.3
  },
  {
   "product": "C[C@H]1O[C@@](C)(O)[C@H]1O",
   "barrier": 51.3,
   "reaction_energy": 14.5,
   "error": 0.3
  },
  {
   "product": "C[C@@H](O)[C@@H]1O[C@]1(C)O",
   "barrier": 56.1,
   "reaction_energy": 17.8,
   "error": 0.3
  },
  {
   "product": "C/C(O)=C(\\O)C(C)O",
   "barrier": 73.1,
   "reaction_energy": 14.0,
   "error": 0.3,
   "type": "[1,3] hydrogen shift"
  },
  {
   "product": "C=CC(O)C(C)=O.O",
   "barrier": 73.3,
   "reaction_energy": 18.5,
   "error": 0.3,
   "type": "loss of water"
  },
  {
   "product": "C.CC(O)C=O.[C-]#[O+]",
   "barrier": 75.5,
   "reaction_energy": 20.6,
   "error": 0.4
  }
 ]
}

---

{
 "reactant": "CC(=O)O[C@@H](O)[C@H](O)CCC(=O)O",
 "reactions_kcal_mol": [
  {
   "product": "CC(=O)O.O=CC(O)CCC(=O)O",
   "barrier": 51.3,
   "reaction_energy": 11.6,
   "error": 0.5,
   "type": "loss of acetic acid"
  }
 ]
}

---

{
 "reactant": "C[C@@H](O)[C@@H](O)c1ccncc1",
 "reactions_kcal_mol": [
  {
   "product": "C=CC(O)c1ccncc1.O",
   "barrier": 75.9,
   "reaction_energy": 17.7,
   "error": 0.8,
   "type": "loss of water"
  },
  {
   "product": "O[C@@H]1C[C@@H]2C=NCC=C2[C@@H]1O",
   "barrier": 97.2,
   "reaction_energy": 19.6,
   "error": 0.8
  },
  {
   "product": "CCO.O=Cc1ccncc1",
   "barrier": 100.2,
   "reaction_energy": 18.0,
   "error": 0.8,
   "type": "loss of ethanol"
  }
 ]
}

---

{
 "reactant": "CC(C)(C)[C@@H](O)[C@@H](O)CB(O)O",
 "reactions_kcal_mol": [
  {
   "product": "CB(O)O.CC(C)(C)C(O)C=O",
   "barrier": 90.5,
   "reaction_energy": 13.6,
   "error": 0.9
  },
  {
   "product": "CC(C)C.O=CC(O)CB(O)O",
   "barrier": 93.0,
   "reaction_energy": 13.6,
   "error": 0.9
  },
  {
   "product": "C[C@H](O)[C@@](O)(B(O)O)C(C)(C)C",
   "barrier": 113.5,
   "reaction_energy": 2.1,
   "error": 0.9
  }
 ]
}